Partners for N#Cc1ccc(-c2ccco2)cc1: lowest calculated barriers found (electronic energies, gas phase; relative to separate molecules; closed-shell steps only; ±1.1 kcal/mol)

| partner | products | barrier (kcal/mol) | reaction energy (kcal/mol) |
|---|---|---|---|
| hydrogen bromide | N#Cc1ccc(C2=CC(Br)CO2)cc1 | 26.0 | -3.1 |
| furan | N#Cc1ccc(C2=C[C@@H]3[C@H](O2)[C@@H]2C=C[C@H]3O2)cc1 | 28.7 | 2.7 |
| vinyl alcohol | N#CC1=C[C@@H]2C[C@@H](O)[C@@H]3C=COC3=C2C=C1 | 40.4 | 6.0 |
| hydrogen cyanide | N#CC1=C[C@@H]2N=C[C@@H]3C=COC3=C2C=C1 | 45.0 | 23.8 |
| methanol | COC(=N)c1ccc(-c2ccco2)cc1 | 51.2 | -12.9 |
| water | N=C(O)c1ccc(-c2ccco2)cc1 | 55.4 | -9.2 |